Lowest calculated barriers found (electronic energies, gas phase; reactants and products apart; closed-shell steps only)

From C=C=NC(=O)Cl.CNCC(C)=S
1. C=C(/N=C(\[O-])Cl)[NH+](C)CC(C)=S; barrier -2 ± 4 kJ/mol; reaction energy -89 ± 4 kJ/mol
2. C=C1N=C(Cl)OC(C)(CNC)S1; barrier 27 ± 4 kJ/mol; reaction energy -135 ± 4 kJ/mol

From C=NCC(O)O.C=NNSC
1. C=NCC(O)OCNNSC; barrier 217 ± 3 kJ/mol; reaction energy -36 ± 3 kJ/mol

From C=C=CC1CCCC1
1. C#CC.C1=CCCC1; barrier 228 ± 2 kJ/mol; reaction energy +91 ± 1 kJ/mol
2. C#C/C=C\CCCC; barrier 323 ± 8 kJ/mol; reaction energy +54 ± 1 kJ/mol
3. C=C=C=CCCCC; barrier 472 ± 1 kJ/mol; reaction energy +91 ± 1 kJ/mol

From NN1CC1(N)CCl
1. N[N-]CC(=[NH2+])CCl; barrier 132 ± 9 kJ/mol; reaction energy +127 ± 9 kJ/mol
2. N=C(CCl)CNN; barrier 242 ± 2 kJ/mol; reaction energy -46 ± 2 kJ/mol
3. NC1(CCl)[CH-]N1[NH3+]; barrier 265 ± 2 kJ/mol; reaction energy +221 ± 2 kJ/mol